Isomers by computed energy, kcal/mol (electronic energies, gas phase; best shapes found; machine-learned potential, ±0.6 kcal/mol)

O=C1CC=COCN1O < C#CCC(=O)N(O)CO < C#C/C=C(/O)N(O)CO < C#CCC1(O)OCN1O < C#CCC(=O)[NH+]([O-])CO
0.0, 25.6, 40.0, 47.2, 52.5